Lowest calculated barriers found (gas phase, electronic energies; relative to separate molecules)

**Nc1ccc(/C=C/CCl)cc1.O=[O+][O-]**

| product | reaction energy (kcal/mol) | barrier (kcal/mol) |
|---|---|---|
| Nc1ccc([C@@H]2OOO[C@H]2CCl)cc1 | -55.8 ± 1.0 | -0.5 ± 1.0 |
| N[C@@]12C=CC(/C=C/CCl)=C[C@@H]1OOO2 | -24.8 ± 1.0 | 6.9 ± 1.0 |
| NC1=C[C@@H]2OOO[C@]2(/C=C/CCl)C=C1 | -20.9 ± 1.0 | 11.1 ± 1.0 |


**C=C(C)/C=C/CCl.O=[O+][O-]**

| product | reaction energy (kcal/mol) | barrier (kcal/mol) |
|---|---|---|
| C=C(C)[C@@H]1OOO[C@H]1CCl | -54.0 ± 0.7 | 3.0 ± 0.7 |
| CC1(/C=C/CCl)COOO1 | -52.2 ± 0.7 | 4.5 ± 0.7 |


**FC(F)/C=C/CCl.O=[O+][O-]**

| product | reaction energy (kcal/mol) | barrier (kcal/mol) |
|---|---|---|
| FC(F)[C@@H]1OOO[C@H]1CCl | -55.4 ± 0.8 | 4.6 ± 0.7 |
| OOOC(Cl)/C=C/C(F)F | -44.5 ± 0.8 | 23.8 ± 2.1 |
| OOOC(C=C(F)F)CCl | -41.3 ± 0.8 | 26.5 ± 2.1 |
| OOO/C(=C\C(F)F)CCl | -45.4 ± 0.8 | 33.7 ± 2.1 |


**C=CCCl.O=[O+][O-]**

| product | reaction energy (kcal/mol) | barrier (kcal/mol) |
|---|---|---|
| ClCC1COOO1 | -57.1 ± 1.5 | 3.3 ± 1.5 |
| C=CC(Cl)OOO | -44.8 ± 1.8 | 21.0 ± 2.7 |
| C=C(CCl)OOO | -46.5 ± 1.8 | 31.2 ± 2.7 |


**ClC/C=C/CCl.O=[O+][O-]**

| product | reaction energy (kcal/mol) | barrier (kcal/mol) |
|---|---|---|
| ClC[C@@H]1OOO[C@H]1CCl | -56.9 ± 0.6 | 5.6 ± 0.6 |


**COC/C=C\CCl.O=[O+][O-]**

| product | reaction energy (kcal/mol) | barrier (kcal/mol) |
|---|---|---|
| COC[C@@H]1OOO[C@@H]1CCl | -57.2 ± 0.9 | 2.9 ± 0.7 |


**O=C(O)/C=C/CCl.O=[O+][O-]**

| product | reaction energy (kcal/mol) | barrier (kcal/mol) |
|---|---|---|
| O=C(O)[C@@H]1OOO[C@H]1CCl | -51.1 ± 0.7 | 4.4 ± 0.7 |
| O=C(O)/C(=C/CCl)OOO | -42.3 ± 0.7 | 35.8 ± 2.1 |


**Cl/C=C\CCl.O=[O+][O-]**

| product | reaction energy (kcal/mol) | barrier (kcal/mol) |
|---|---|---|
| ClC[C@@H]1OOO[C@@H]1Cl | -55.5 ± 0.6 | 5.3 ± 0.6 |